Easiest reactions found, calculated (electronic energies, gas phase; closed-shell steps only; ±3 kJ/mol)

CO/C(=C(/C)O)C(C)N
  CO[C@H](C(C)=O)[C@@H](C)N   Ea = 293 kJ/mol, energy change -46 kJ/mol
  CC(N)C(=O)C(C)(C)O   Ea = 307 kJ/mol, energy change -107 kJ/mol